Lowest calculated barriers found (gas phase, electronic energies; products apart; from a machine-learned potential, ±0.03 eV)

reaction, barrier, reaction energy (eV)
C=C(F)[C@@](O)(S)S[C@H](C)OC >> C=C(F)C(=O)S.COC(C)S  1.85  0.13
C=C(F)[C@@](O)(S)S[C@H](C)OC >> C=C(F)C(=S)SC(C)OC.O  1.92  0.07
C=C(F)[C@@](O)(S)S[C@H](C)OC >> C=C(F)C(=O)SC(C)OC.S  2.04  0.00
C=C(F)[C@@](O)(S)S[C@H](C)OC >> CO[C@@H](C)S[C@]1(O)S[C@]1(C)F  2.23  -0.23
C=C(F)[C@@](O)(S)S[C@H](C)OC >> CO[C@@H](C)S[C@](C)(F)C(O)=S  2.34  -0.72
C=C(F)[C@@](O)(S)S[C@H](C)OC >> C=C(F)C(O)(S)S.C=COC  2.36  1.07